Calculated reaction path (gas phase, no zero-point energy; ±0.7 kcal/mol)

CC1=C2CCSC2OCP1 → C=O.CC(=P)C1=CSCC1 (retro-[4+2] cycloaddition)

Reactant (Å):
C 2.4 0.2 0.4
C 1.1 -0.4 0.1
C -0.0 0.3 -0.1
C -0.1 1.8 0.0
C -1.5 2.2 -0.7
S -2.6 0.9 -0.2
C -1.3 -0.4 -0.2
O -1.6 -1.3 0.8
C -0.8 -2.4 0.8
P 1.0 -2.2 0.1
H 2.9 0.6 -0.5
H 3.1 -0.5 0.9
H 2.3 1.1 1.1
H -0.2 2.1 1.1
H 0.7 2.3 -0.4
H -1.3 2.2 -1.8
H -1.9 3.1 -0.3
H -1.4 -1.0 -1.2
H -0.7 -2.7 1.9
H -1.2 -3.3 0.3
H 0.6 -2.4 -1.3

Transition state (Å), 33.8 kcal/mol above it:
C 2.3 0.1 0.4
C 1.1 -0.5 -0.2
C -0.0 0.3 -0.5
C -0.1 1.7 -0.1
C -1.4 2.3 -0.7
S -2.6 0.9 -0.9
C -1.3 -0.3 -0.8
O -1.6 -1.4 1.0
C -0.7 -2.2 1.3
P 1.0 -2.3 -0.2
H 2.8 0.7 -0.3
H 2.9 -0.7 0.8
H 2.0 0.8 1.2
H -0.2 1.8 1.0
H 0.8 2.3 -0.5
H -1.2 2.7 -1.7
H -1.9 3.1 -0.1
H -1.5 -1.2 -1.2
H -0.0 -2.0 2.2
H -0.8 -3.3 1.2
H -0.0 -2.5 -1.1

Product (Å), at 18.9 kcal/mol:
C 2.0 0.0 0.8
C 1.0 -0.5 -0.2
C -0.1 0.3 -0.5
C -0.0 1.8 -0.4
C -1.2 2.4 -1.2
S -2.5 1.2 -1.1
C -1.4 -0.1 -0.8
O -1.9 -2.1 1.6
C -0.8 -2.6 1.9
P 1.3 -2.1 -0.7
H 2.5 0.9 0.3
H 2.8 -0.7 1.0
H 1.6 0.4 1.7
H -0.1 2.1 0.6
H 0.9 2.2 -0.8
H -0.9 2.4 -2.3
H -1.5 3.3 -0.9
H -1.7 -1.1 -0.7
H -0.0 -2.1 2.5
H -0.6 -3.6 1.5
H 0.2 -2.2 -1.6

Changing bonds at start, saddle and product (Å; atoms numbered as listed): C7–O8 1.42, 2.15, 3.15; C9–P10 1.87, 2.21, 3.39